Easiest reactions found, calculated (gas phase, electronic energies; reactants and products apart; closed-shell steps only; from a machine-learned potential)

reactant: CO/C=C\C=C/C=O
product: COC/C=C\C=C=O
reaction energy: 28 ± 1 kJ/mol
barrier: 160 ± 1 kJ/mol

reactant: CO/C=C\C=C/C=O
product: COC=C=C/C=C\O
reaction energy: 85 ± 1 kJ/mol
barrier: 164 ± 1 kJ/mol

reactant: CO/C=C\C=C/C=O
product: CO[C@H]1C=C[C@@H]1C=O
reaction energy: 67 ± 1 kJ/mol
barrier: 213 ± 1 kJ/mol

reactant: CO/C=C\C=C/C=O
product: CO[C@H]1C=C[C@H]2O[C@H]21
reaction energy: 67 ± 1 kJ/mol
barrier: 239 ± 8 kJ/mol

reactant: CO/C=C\C=C/C=O
product: CC(C=O)/C=C\C=O
reaction energy: -58 ± 1 kJ/mol
barrier: 247 ± 2 kJ/mol

reactant: CO/C=C\C=C/C=O
product: CO/C=C\C=C=CO
reaction energy: 104 ± 1 kJ/mol
barrier: 304 ± 1 kJ/mol


reactant: BrC1=NCCO1.COOCN=O
product: COOCN(O)C1(Br)N=CCO1
reaction energy: -105 ± 4 kJ/mol
barrier: 170 ± 4 kJ/mol


reactant: C=C(P)N(C)[SiH](N)/C(C)=C/C
product: C.C=C(P)/N=[Si](N)\C(C)=C\C
reaction energy: 93 ± 3 kJ/mol
barrier: 388 ± 3 kJ/mol


reactant: CC1C(Br)[N+]1(C)[BH2-]C1C=C1O
product: CC[C@H](Br)N(C)B[C@H]1C=C1O
reaction energy: -213 ± 3 kJ/mol
barrier: 197 ± 3 kJ/mol

reactant: CC1C(Br)[N+]1(C)[BH2-]C1C=C1O
product: BN(C)[C@H](Br)[C@@H](C)[C@@H]1C=C1O
reaction energy: -182 ± 3 kJ/mol
barrier: 265 ± 3 kJ/mol


reactant: N=CPCN
product: C=N.NC=P
reaction energy: 73 ± 2 kJ/mol
barrier: 133 ± 2 kJ/mol

reactant: N=CPCN
product: N/C=P\CN
reaction energy: -35 ± 2 kJ/mol
barrier: 139 ± 1 kJ/mol

reactant: N=CPCN
product: N/C=P/CN
reaction energy: -16 ± 2 kJ/mol
barrier: 186 ± 2 kJ/mol

reactant: N=CPCN
product: N#CPCN.[H][H]
reaction energy: 42 ± 1 kJ/mol
barrier: 414 ± 1 kJ/mol


reactant: C=CO[C@H]1CCS[C@@H]1N
product: C=COC(C=N)CCS
reaction energy: 72 ± 3 kJ/mol
barrier: 221 ± 3 kJ/mol

reactant: C=CO[C@H]1CCS[C@@H]1N
product: C=COC(CN)CC=S
reaction energy: 79 ± 3 kJ/mol
barrier: 267 ± 3 kJ/mol

reactant: C=CO[C@H]1CCS[C@@H]1N
product: C=COCCCSC=N
reaction energy: 60 ± 3 kJ/mol
barrier: 455 ± 3 kJ/mol